Calculated reactions, lowest barriers found (electronic energies, gas phase; reactants and products apart; closed-shell steps only)

From N[C@@H]1CN2N[C@@H]2O1

| product | barrier (eV) | reaction energy (eV) | kind |
|---|---|---|---|
| NC1=NCC(N)O1 | 2.13 ± 0.09 | -2.25 ± 0.02 |  |
| N=CCN1NC1O | 2.46 ± 0.02 | 0.49 ± 0.02 |  |
| N=COC(N)C=N | 2.79 ± 0.02 | -1.19 ± 0.02 |  |
| NC(O)CN1C=N1 | 3.01 ± 0.02 | 1.10 ± 0.02 |  |

From C#C[C@@]1(C=C)C[C@@H](O)O1

| product | barrier (eV) | reaction energy (eV) | kind |
|---|---|---|---|
| C#CC(=C)C=C.O=CO | 1.86 ± 0.09 | -0.58 ± 0.02 | retro-[2+2] cycloaddition |
| C#CC(O)(C=C)CC=O | 1.87 ± 0.02 | -0.43 ± 0.02 |  |
| C#CC(=O)C=C.C=CO | 2.50 ± 0.02 | 0.32 ± 0.02 | retro-[2+2] cycloaddition |
| C=CC(=C=CO)CC=O | 2.78 ± 0.02 | -0.67 ± 0.02 |  |

From CONCO/N=C(/C)Cl

| product | barrier (eV) | reaction energy (eV) | kind |
|---|---|---|---|
| C=NOC.CC(Cl)N=O | 2.21 ± 0.03 | 1.17 ± 0.03 |  |
| C/C(Cl)=N/OC=N.CO | 2.72 ± 0.03 | -1.08 ± 0.03 | loss of methanol |
| C=C=NOCNOC.Cl | 2.87 ± 0.03 | 1.70 ± 0.03 | loss of hydrogen chloride |
| C=C(Cl)NOCNOC | 3.06 ± 0.03 | 0.79 ± 0.03 | [1,3] hydrogen shift |

From CSC1=C(C)N1.O=CC1(F)NO1

| product | barrier (eV) | reaction energy (eV) | kind |
|---|---|---|---|
| CSC1=C(C)N1[C@@H](O)[C@]1(F)NO1 | 0.46 ± 0.04 | -0.98 ± 0.04 | addition |
| CS[C][C@@](C)(N)N1O[C@@]1(F)C=O | 0.82 ± 0.04 | -1.08 ± 0.04 |  |
| CSC(=N)C(C)=N.O=CC(=O)F | 0.85 ± 0.09 | -5.09 ± 0.04 |  |

From O=C(Br)[C@@]12C[C@@H]1C=N2

| product | barrier (eV) | reaction energy (eV) | kind |
|---|---|---|---|
| O=C(Br)C1=NC=CC1 | 1.03 ± 0.09 | -1.96 ± 0.03 | ring opening |
| O=C(Br)C1=N[C@H]2C[C@@H]12 | 1.35 ± 0.03 | 0.06 ± 0.02 | [1,3] shift of a group |
| C=C(C(=O)Br)C1C=N1 | 2.25 ± 0.09 | -0.24 ± 0.02 |  |
| O=C(Br)c1ccc[nH]1 | 3.09 ± 0.02 | -2.96 ± 0.03 |  |
| O=C(Br)C1=NCC=C1 | 3.31 ± 0.03 | -1.98 ± 0.02 |  |

From C[C@@H]1[C@@H](C)O[C@@H]1O

| product | barrier (eV) | reaction energy (eV) | kind |
|---|---|---|---|
| C[C@@H](O)[C@@H](C)C=O | 1.76 ± 0.01 | -0.50 ± 0.01 |  |
| C/C=C\O.CC=O | 2.50 ± 0.01 | 0.54 ± 0.01 | retro-[2+2] cycloaddition |
| C=CC(C)C(O)O | 2.73 ± 0.01 | -0.28 ± 0.01 |  |